Calculated barriers (gas phase, electronic energies; relative to separate molecules; closed-shell steps only)

Reactant: N=C1NNC1O.O/N=c1\oo[nH]on1O
Product: O=N[C@@]1(N[C@H]2NN[C@H]2O)OONON1O
Barrier: 43.6 ± 2.3 kcal/mol


Reactant: CO[C@@]1(C)O[C@H]1/C(C)=C\O
Product: COC(C)C(=O)/C(C)=C\O
Barrier: 52.9 ± 0.4 kcal/mol


Reactant: C=CC(=O)O/C(C)=N/O
Product: CC(=O)N(O)CC=C=O
Barrier: 37.4 ± 0.6 kcal/mol

Reactant: C=CC(=O)O/C(C)=N/O
Product: C=C1OC(=O)C(C)N1O
Barrier: 55.2 ± 0.7 kcal/mol

Reactant: C=CC(=O)O/C(C)=N/O
Product: C=C=C=O.CC(=O)NO
Barrier: 55.8 ± 0.7 kcal/mol

Reactant: C=CC(=O)O/C(C)=N/O
Product: C=C=NO.C=CC(=O)O
Barrier: 63.9 ± 0.6 kcal/mol

Reactant: C=CC(=O)O/C(C)=N/O
Product: C=C1OC(=O)CCN1O
Barrier: 66.4 ± 0.6 kcal/mol

Reactant: C=CC(=O)O/C(C)=N/O
Product: C=C=C(O)O/C(C)=N/O
Barrier: 79.1 ± 0.6 kcal/mol


Reactant: C=CC(C)(CC)N(S)CF
Product: C/C=C(/C)N(S)CF.C=C
Barrier: 60.8 ± 0.7 kcal/mol

Reactant: C=CC(C)(CC)N(S)CF
Product: CCC1(C)CCSN1CF
Barrier: 61.4 ± 2.1 kcal/mol

Reactant: C=CC(C)(CC)N(S)CF
Product: C=CC(=C)CC.FCNS
Barrier: 71.1 ± 0.7 kcal/mol

Reactant: C=CC(C)(CC)N(S)CF
Product: C=C/C(C)=C\C.FCNS
Barrier: 73.2 ± 0.7 kcal/mol

Reactant: C=CC(C)(CC)N(S)CF
Product: CC[C@@]1(C)[C@H](F)CCN1S
Barrier: 84.4 ± 2.1 kcal/mol


Reactant: CC/C(OC(Cl)CO)=C(/C)N
Product: CC/C(O/C=C/O)=C(/C)N.Cl
Barrier: 42.1 ± 0.8 kcal/mol

Reactant: CC/C(OC(Cl)CO)=C(/C)N
Product: CCC(=O)C(C)N.O/C=C/Cl
Barrier: 51.8 ± 0.8 kcal/mol

Reactant: CC/C(OC(Cl)CO)=C(/C)N
Product: CC[C@@]1([C@@H](C)N)OC[C@H](Cl)O1
Barrier: 57.5 ± 0.8 kcal/mol

Reactant: CC/C(OC(Cl)CO)=C(/C)N
Product: C.C=C(OC(Cl)CO)C(C)=N
Barrier: 70.7 ± 0.8 kcal/mol

Reactant: CC/C(OC(Cl)CO)=C(/C)N
Product: [CH2-]/C([NH3+])=C(/CC)OC(Cl)CO
Barrier: 77.5 ± 0.8 kcal/mol

Reactant: CC/C(OC(Cl)CO)=C(/C)N
Product: C=O.CC/C(OCCl)=C(/C)N
Barrier: 100.4 ± 0.8 kcal/mol


Reactant: BCC(C)N(CC)/C(O)=C/C
Product: [BH2-]=CC(C)/[N+](CC)=C(/O)CC
Barrier: 27.4 ± 0.8 kcal/mol

Reactant: BCC(C)N(CC)/C(O)=C/C
Product: BCC(C)[NH+](CC)/C([O-])=C/C
Barrier: 30.1 ± 0.8 kcal/mol

Reactant: BCC(C)N(CC)/C(O)=C/C
Product: BCC(C)/N=C(\O)CC.C=C
Barrier: 51.7 ± 0.8 kcal/mol


Reactant: C=CC(Cl)PO.OC/N=C(\F)Br
Product: OCN1C(F)(Br)CC2C(Cl)[PH]21O
Barrier: 44.4 ± 0.8 kcal/mol

Reactant: C=CC(Cl)PO.OC/N=C(\F)Br
Product: OPC(Cl)CCOC/N=C(\F)Br
Barrier: 51.7 ± 0.8 kcal/mol


Reactant: C#COC(C)(C)[C@@H]1C[C@H](Cl)O1
Product: C=C(C)[C@@H]1C[C@H](Cl)O1.C=C=O
Barrier: 30.6 ± 0.8 kcal/mol

Reactant: C#COC(C)(C)[C@@H]1C[C@H](Cl)O1
Product: C=C=O.CC(C)=C1CC(Cl)O1
Barrier: 33.9 ± 0.8 kcal/mol

Reactant: C#COC(C)(C)[C@@H]1C[C@H](Cl)O1
Product: C#COC(C)(C)C1C=CO1.Cl
Barrier: 49.2 ± 0.8 kcal/mol

Reactant: C#COC(C)(C)[C@@H]1C[C@H](Cl)O1
Product: C#COC(C)(C)C=C.O=CCl
Barrier: 60.7 ± 0.8 kcal/mol

Reactant: C#COC(C)(C)[C@@H]1C[C@H](Cl)O1
Product: CC1(C)O[C]C[C@@H]2[C@H](Cl)O[C@@H]21
Barrier: 69.2 ± 0.8 kcal/mol